Loss of water: 25 computed examples (gas phase, no zero-point energy; relative to separate molecules; products apart, ions in contact; closed-shell steps only; ±0.6 kcal/mol)

barrier, reaction energy in kcal/mol
C/C(O)=C\NO.N=Cc1conc1S | CC(=O)C=N.O.[NH2+]=Cc1conc1[S-] | 19 | -29
O=C(O)C[C+]1CCCC1 | O.[O+]#CCC1=CCCC1 | 19 | 8
[O-]/C(O)=N/Cc1cccs1 | O.O=C=NCc1[c-]ccs1 | 35 | 30
CCC[C@](O)(S)[Si@H](C)O | CCCC(=S)[SiH](C)O.O | 37 | 9
C=C1C/C(=N/C(=O)O)C(O)=N1 | C=C1CC2=NC(=O)OC2=N1.O | 40 | 19
C/C(=C\N)C(C)(O)P | CC(=P)/C(C)=C/N.O | 50 | 7
C=C(F)O[C@H](C)[C@@](C)(N)O | C=C(F)OC(C)C(C)=N.O | 57 | 12
C=C1C=CP(O)N1 | C=C1C=CP=N1.O | 58 | 35
COCB(O)CN(C)O | C=NCB(O)COC.O | 58 | -21
NCC(N)(O)C(O)O | N=C(CN)C(O)O.O | 59 | 16
OCNN1C=NCOC1 | C=NN1C=NCOC1.O | 59 | 9
CC(N)(O)C(=O)C1=NCCC1 | CC(=N)C(=O)C1=NCCC1.O | 59 | 16
C/C(=C(\O)F)C(C)O | C/C=C(/C)C(=O)F.O | 59 | -11
CN(O)C(C)(C)N | C=NC(C)(C)N.O | 63 | -22
C/C=C\[C@H](O)[C@@H](C)OC | C=C/C=C/C(C)OC.O | 64 | 10
CCC(C)N(O)/C(C#N)=C/F | CC/C(C)=N\C(C#N)=C\F.O | 64 | -29
CCP(C=O)C(C=O)P(C)O | C=PC(C=O)P(C=O)CC.O | 66 | 37
C/C(=C(\O)F)C(C)O | C=C/C(C)=C(/O)F.O | 66 | 10
C[C@@]1(O)C[C@](C)(O)C1 | C=C(C)CC(C)=O.O | 66 | 0
CC(N)(O)/C(O)=C\CBr | C/C(N)=C(O)/C=C/Br.O | 68 | 20
CC[C@](C)(N)[C@@H](C)O | C=CC(C)(N)CC.O | 69 | 15
CCCC(C)=C=C(O)CCl | C=C(C#CCCl)CCC.O | 70 | 15
CC(C)=CC(C)(O)CN | C=C(C=C(C)C)CN.O | 71 | 16
N=C1[C@H](N)CC[C@H]1O | N=C1C=CCC1N.O | 72 | 10
CC(O)CCC(=O)Cl | C/C=C/CC(=O)Cl.O | 72 | 15